Substituent effects on [R]CO with cyanomethanide (hydrogen transfer between molecules), computed (gas phase, electronic energies; relative to the pair in contact; products in contact; lowest routes found)

R = trimethylsilyl: C[Si](C)(C)CO.[CH2-]C#N → CC#N.C[Si](C)(C)C[O-]

R,barrier / kJ/mol,reaction energy / kJ/mol
4-cyanophenyl,2 ± 4,-23 ± 4
cyano,2 ± 2,-18 ± 2
4-chlorophenyl,4 ± 4,-15 ± 4
aminomethyl,7 ± 2,-5 ± 2
hydroxymethyl,9 ± 2,-7 ± 2
methoxy,10 ± 2,-8 ± 2
4-fluorophenyl,14 ± 4,6 ± 4
trimethylsilyl,16 ± 3,9 ± 3
2-furyl,20 ± 3,8 ± 3
H,22 ± 1,18 ± 1
ethyl,22 ± 2,16 ± 2
hydroxy,26 ± 2,9 ± 2